Calculated reactions, lowest barriers found (gas phase, no zero-point energy; reactants and products apart; machine-learned potential)

Reactions of C=[N+](C)[O-].NC(=O)C=C=O

| product | barrier (kcal/mol) | reaction energy (kcal/mol) |
|---|---|---|
| CN1COC(N)(C=C=O)O1 | 23.4 ± 0.7 | -2.3 ± 0.7 |
| CN(O)CNC(=O)C=C=O | 24.5 ± 0.7 | -18.0 ± 0.7 |
| C=NO.CNC(=O)C=C=O | 68.3 ± 0.7 | -5.8 ± 0.7 |


Reactions of C=[N+](C)[O-].CC(=O)OC=C=O

| product | barrier (kcal/mol) | reaction energy (kcal/mol) |
|---|---|---|
| CN1COC(C)(OC=C=O)O1 | 17.0 ± 0.8 | -5.2 ± 0.8 |
| C=NC.CC(=O)OC=O.[C-]#[O+] | 41.4 ± 2.1 | -54.7 ± 0.8 |


Reactions of C#CC=C=O.C=[N+](C)[O-]

| product | barrier (kcal/mol) | reaction energy (kcal/mol) |
|---|---|---|
| CN1CC(C=C=O)=CO1 | 13.6 ± 0.7 | -45.8 ± 0.7 |
| C[N+](C)([O-])C=C=C=C=O | 37.4 ± 2.1 | +9.4 ± 0.6 |


Reactions of C=[N+](C)[O-].O=C=CC(F)F

| product | barrier (kcal/mol) | reaction energy (kcal/mol) |
|---|---|---|
| CN1CO/C(=C\C(F)F)O1 | 0.6 ± 0.7 | -24.1 ± 0.7 |
| C=[N+](C)C(C(=O)[O-])C(F)F | 28.5 ± 0.7 | -53.1 ± 0.7 |
| C=[N+]([CH2-])OC(=O)/C=C/F.F | 30.8 ± 0.7 | +19.9 ± 0.7 |
| CN(O)CF.O=C=C=CF | 32.7 ± 0.7 | +18.6 ± 0.7 |
| CN(O)CC(F)(F)C=C=O | 45.1 ± 0.8 | -23.6 ± 0.7 |


Reactions of C=[N+](C)[O-].O=C=C[SiH3]

| product | barrier (kcal/mol) | reaction energy (kcal/mol) |
|---|---|---|
| CN1CO/C(=C/[SiH3])O1 | 9.0 ± 0.6 | -16.9 ± 0.6 |
| CN(CC=C=O)O[SiH3] | 19.8 ± 0.6 | -33.4 ± 0.6 |
| CN1CC(=O)C([SiH3])O1 | 25.8 ± 0.6 | -22.1 ± 0.6 |


Reactions of CCC=C=O.O=[O+][O-]

| product | barrier (kcal/mol) | reaction energy (kcal/mol) |
|---|---|---|
| CCC1OOOC1=O | 4.3 ± 0.3 | -73.2 ± 0.4 |